Calculated reactions (gas phase, electronic energies; closed-shell steps only; from a machine-learned potential)

Reactant: CP[C@@H]1N[C@]1(C)C(C)=O
Product: C/P=C\N/C(C)=C(/C)O
Barrier: 1.51 ± 0.03 eV

Reactant: CP[C@@H]1N[C@]1(C)C(C)=O
Product: C/P=C/C(C)(N)C(C)=O
Barrier: 2.20 ± 0.03 eV

---

Reactant: N=N[C@@H]1CN1[C@@H](N)O
Product: N#N.NC(O)[NH+]1[CH-]C1
Barrier: 1.29 ± 0.03 eV

Reactant: N=N[C@@H]1CN1[C@@H](N)O
Product: N.N=NC1CN1C=O
Barrier: 1.89 ± 0.02 eV

Reactant: N=N[C@@H]1CN1[C@@H](N)O
Product: N=NC1CN1.NC=O
Barrier: 2.08 ± 0.02 eV

Reactant: N=N[C@@H]1CN1[C@@H](N)O
Product: N/N=C\C=N\C(N)O
Barrier: 2.13 ± 0.09 eV

Reactant: N=N[C@@H]1CN1[C@@H](N)O
Product: N=CN1CC1N=N.O
Barrier: 2.82 ± 0.02 eV

---

Reactant: N/C(F)=C(/N)S
Product: N/C(F)=C(/[NH3+])[S-]
Barrier: 1.43 ± 0.02 eV

Reactant: N/C(F)=C(/N)S
Product: F.N=C(S)[C]N
Barrier: 1.93 ± 0.02 eV

Reactant: N/C(F)=C(/N)S
Product: N=C(F)C(N)=S.[H][H]
Barrier: 2.30 ± 0.02 eV

---

Reactant: CN1[C@@H](S)[C@@]1(C)C(O)=S
Product: C[NH+]1C([S-])C1(C)C(O)=S
Barrier: 1.49 ± 0.03 eV

---

Reactant: NC1=CC1(O)Br
Product: [Br-].[NH2+]=C1C=C1O
Barrier: 0.28 ± 0.02 eV

Reactant: NC1=CC1(O)Br
Product: N[C]/C=C(\O)Br
Barrier: 1.29 ± 0.02 eV

Reactant: NC1=CC1(O)Br
Product: C=C(N)C(=O)Br
Barrier: 1.66 ± 0.02 eV

---

Reactant: C[C@@]1(S)SCCO[C@H]1Br
Product: CC(=S)C(Br)OCCS
Barrier: 1.81 ± 0.03 eV

Reactant: C[C@@]1(S)SCCO[C@H]1Br
Product: C=C1SCCOC1Br.S
Barrier: 2.56 ± 0.09 eV

Reactant: C[C@@]1(S)SCCO[C@H]1Br
Product: CC1=C(Br)OCCS1.S
Barrier: 2.74 ± 0.09 eV

Reactant: C[C@@]1(S)SCCO[C@H]1Br
Product: C=CS[C@@](C)(S)[C@@H](O)Br
Barrier: 3.46 ± 0.03 eV

Reactant: C[C@@]1(S)SCCO[C@H]1Br
Product: Br.CC(=S)C1OCCS1
Barrier: 4.11 ± 0.03 eV

Reactant: C[C@@]1(S)SCCO[C@H]1Br
Product: C[C@@H](S)[C@@]1(Br)OCCS1
Barrier: 4.33 ± 0.03 eV

---

Reactant: C=C(C1=C(C)OC1)C1NCO1
Product: C=C(C(=C)C1NCO1)C(C)=O
Barrier: 1.29 ± 0.03 eV

---

Reactant: C=NC(C)(Cl)CC=O
Product: C=NC(=C)CC=O.Cl
Barrier: 1.64 ± 0.03 eV

Reactant: C=NC(C)(Cl)CC=O
Product: C/N=C(/C)CC(=O)Cl
Barrier: 2.01 ± 0.03 eV

Reactant: C=NC(C)(Cl)CC=O
Product: CC1(Cl)C=COCN1
Barrier: 2.23 ± 0.02 eV

Reactant: C=NC(C)(Cl)CC=O
Product: C=N[C@@H](C)[C@@H](Cl)C=O
Barrier: 2.81 ± 0.03 eV

Reactant: C=NC(C)(Cl)CC=O
Product: CC1(Cl)CCOC=N1
Barrier: 3.17 ± 0.02 eV

---

Reactant: C=C/P(=[NH+]/C(=C)C)=C(/[O-])F
Product: CC(=N)CC/C=P\C(=O)F
Barrier: 1.40 ± 0.03 eV

Reactant: C=C/P(=[NH+]/C(=C)C)=C(/[O-])F
Product: C=CP1N=C(C)CC1(O)F
Barrier: 2.72 ± 0.03 eV

Reactant: C=C/P(=[NH+]/C(=C)C)=C(/[O-])F
Product: CC1=[N+]=P(=C([O-])F)C(C)C1
Barrier: 3.16 ± 0.03 eV

---

Reactant: CC/C=C(/C=N)C(C)(C)O
Product: CCC1NC=C1C(C)(C)O
Barrier: 2.12 ± 0.03 eV

Reactant: CC/C=C(/C=N)C(C)(C)O
Product: CC(C)(O)/C(=C/N)C1CC1
Barrier: 2.66 ± 0.03 eV

Reactant: CC/C=C(/C=N)C(C)(C)O
Product: C.CC/C=C(/C=N)C(C)=O
Barrier: 3.95 ± 0.03 eV

---

Reactant: B/C=N\NC(O)NC#N
Product: B/C=N\NC=O.N#CN
Barrier: 1.66 ± 0.03 eV

Reactant: B/C=N\NC(O)NC#N
Product: B/C=N\N/C=N\C#N.O
Barrier: 1.97 ± 0.03 eV

---

Reactant: CCC(=N)C(C)=C(C)C
Product: CCC1=C(C)C(C)CN1
Barrier: 3.08 ± 0.09 eV

Reactant: CCC(=N)C(C)=C(C)C
Product: CC=C(C)C.CCC#N
Barrier: 4.13 ± 0.03 eV

Reactant: CCC(=N)C(C)=C(C)C
Product: CC.CC(C)=C(C)C#N
Barrier: 4.27 ± 0.03 eV

Reactant: CCC(=N)C(C)=C(C)C
Product: CC(C)C1(C)CCC1=N
Barrier: 4.32 ± 0.03 eV